Loss of propene, calculated barrier and reaction energy (gas phase, no zero-point energy; products apart; closed-shell steps only; machine-learned potential)

barrier, reaction energy in kJ/mol
- C=C/C=C(\C)SC(C)C → C=CC.C=CCC(C)=S: 206 ± 3, 108 ± 3
- CC(C)OC(=N)[SiH3] → C=CC.NC(=O)[SiH3]: 208 ± 2, 38 ± 2
- CCCP(Cl)C=O → C=CC.O/C=P/Cl: 219 ± 2, 139 ± 2
- C/N=N/C(C)(CNO)C(C)C → C=CC.CN/N=C(/C)CNO: 224 ± 3, 93 ± 3
- CCCP(Cl)C=O → C=CC.O=CPCl: 236 ± 2, 132 ± 2
- C/C=C\C(=O)N(O)CCC → C/C=C\C(O)=N/O.C=CC: 254 ± 3, 121 ± 3
- C=CCC(C)(C)C(C)N → C=C(C)C(C)N.C=CC: 256 ± 3, 89 ± 3
- C#CSCCC → C#CS.C=CC: 291 ± 9, 105 ± 2
- CC(C)OC(C)CF → C=CC.CC(O)CF: 294 ± 2, 69 ± 2
- C=C(C)C1(SN)NCCS1 → C=CC.NSC1=NCCS1: 404 ± 3, 62 ± 3